Computed reactions, easiest found (gas phase, no zero-point energy; reactants and products apart; closed-shell steps only)

# C=C=C(N)[NH2+][BH-]1C=C(F)C1
  C=C1C(=N)[NH2+][BH-]2CC1(F)C2   reaction energy -41.4 ± 0.7 kcal/mol; barrier 33.2 ± 0.7 kcal/mol

# C=C[C@@]1(S)N=CN=C[C@]1(C)O
  C=C[C@]12NC=N[C@H](S1)[C@]2(C)O   reaction energy -5.0 ± 0.8 kcal/mol; barrier 35.8 ± 0.8 kcal/mol
  C=C\C(S)=N/C=N\C=C(\C)O   reaction energy 3.3 ± 0.8 kcal/mol; barrier 39.2 ± 0.8 kcal/mol
  C=C[C@@H]1N=CN=C(S)[C@@]1(C)O   reaction energy -6.0 ± 0.8 kcal/mol; barrier 51.0 ± 0.8 kcal/mol
  C=C[C@]12N=CN[C@H](S1)[C@]2(C)O   reaction energy -5.6 ± 0.8 kcal/mol; barrier 53.4 ± 0.8 kcal/mol
  C=CC1(S)C(O)=CN=CN1C   reaction energy 1.4 ± 0.8 kcal/mol; barrier 68.7 ± 0.8 kcal/mol
  C[C@]1(O)[C@@H]2C=C[C@@]1(S)NC=N2   reaction energy -15.9 ± 0.8 kcal/mol; barrier 77.1 ± 0.8 kcal/mol
  C=C[C@@]1(S)N=CO[C@@]1(C)C=N   reaction energy 0.1 ± 0.8 kcal/mol; barrier 83.1 ± 0.8 kcal/mol

# C=C(Br)C1=NC1.S=C1CN=CO1
  S=C1CN2CC(Br)=C3CN3C2O1   reaction energy -11.9 ± 0.9 kcal/mol; barrier 21.6 ± 0.8 kcal/mol
  CC(Br)(Sc1cnco1)C1=NC1   reaction energy -25.2 ± 0.8 kcal/mol; barrier 23.9 ± 0.8 kcal/mol
  C=C(Br)C1CN1Sc1cnco1   reaction energy -20.7 ± 0.8 kcal/mol; barrier 26.7 ± 0.9 kcal/mol
  C=C(Br)[C@@H]1CN1[C@@H]1N=CC(=S)O1   reaction energy -27.9 ± 0.8 kcal/mol; barrier 33.7 ± 0.9 kcal/mol
  S=C1C=N[C@@H](C[C@H](Br)C2=NC2)O1   reaction energy -25.9 ± 0.8 kcal/mol; barrier 35.0 ± 0.8 kcal/mol

# C=CCOC(CC)CCC
  C/C=C/CCC.C=CCO   reaction energy 15.3 ± 0.4 kcal/mol; barrier 68.8 ± 0.4 kcal/mol
  C/C=C\CCC.C=CCO   reaction energy 16.4 ± 0.4 kcal/mol; barrier 70.2 ± 0.4 kcal/mol
  C=CC=O.CCCCCC   reaction energy 2.1 ± 0.4 kcal/mol; barrier 89.5 ± 2.0 kcal/mol
  CCCC1CCCCCO1   reaction energy -18.6 ± 0.4 kcal/mol; barrier 98.0 ± 0.4 kcal/mol

# CC(=O)/C(CN)=C(/N)C1CO1
  CC1=C(CN)C(=N)C(CO)O1   reaction energy -16.7 ± 0.8 kcal/mol; barrier 24.2 ± 0.8 kcal/mol
  CC(=O)/C(N)=C(/CN)C(C)=O   reaction energy -23.9 ± 0.8 kcal/mol; barrier 61.6 ± 2.2 kcal/mol
  C=N.CC(=O)/C=C(\N)C1CO1   reaction energy 18.8 ± 0.8 kcal/mol; barrier 78.7 ± 0.8 kcal/mol

# CC[C@@H](CF)[C@@H](C)O
  C=C(CC)C(C)O.F   reaction energy 12.0 ± 0.6 kcal/mol; barrier 61.3 ± 0.6 kcal/mol
  C/C=C(\CC)CF.O   reaction energy 11.9 ± 0.6 kcal/mol; barrier 70.5 ± 0.6 kcal/mol
  C=CC(CC)CF.O   reaction energy 15.3 ± 0.6 kcal/mol; barrier 70.8 ± 0.6 kcal/mol
  C.CCC(C=O)CF   reaction energy 11.2 ± 0.6 kcal/mol; barrier 92.4 ± 0.6 kcal/mol

# C=C=C=NCC(=C)CF
  C=C(C#N)CC(=C)CF   reaction energy -46.8 ± 0.6 kcal/mol; barrier 16.1 ± 0.6 kcal/mol
  C=CC#[N+][CH-]C(=C)CF   reaction energy -0.2 ± 0.6 kcal/mol; barrier 50.3 ± 0.8 kcal/mol
  C=CC1=NCC(CF)=C1   reaction energy -50.2 ± 0.6 kcal/mol; barrier 66.0 ± 0.6 kcal/mol
  C#CCF.C=C=CN=C   reaction energy 34.5 ± 0.6 kcal/mol; barrier 69.9 ± 0.6 kcal/mol

# C=N[C@@H]1[C@@H]2C[C@@H]21
  C=C/C=C\N=C   reaction energy -29.1 ± 0.4 kcal/mol; barrier 45.7 ± 0.4 kcal/mol
  C1=NC[C@@H]2C[C@H]12   reaction energy -38.9 ± 0.4 kcal/mol; barrier 48.3 ± 0.4 kcal/mol